Calculated reactions, lowest barriers found (gas phase, no zero-point energy; machine-learned potential, ±0.03 eV)

N#C[C@@]1(C(=O)Cl)C[C@H]1O
→ N=C=C(CC=O)C(=O)Cl: activation energy 1.26 eV, reaction energy +0.11 eV
→ N#CC(/C=C/O)=C(/O)Cl: activation energy 1.84 eV, reaction energy +0.21 eV